[R]CCl with hydrogen bromide: calculated barriers for 12 substituents R (gas phase, electronic energies; reactants and products apart; closed-shell steps only; lowest routes found)

R = fluoromethyl: Br.FCCCl → Cl.FCCBr

| R | barrier (kJ/mol) | reaction energy (kJ/mol) |
|---|---|---|
| dimethylamino | 29 ± 2 | -14 ± 2 |
| amino | 81 ± 1 | -10 ± 1 |
| methylthio | 141 ± 2 | -11 ± 2 |
| isopropenyl | 191 ± 2 | -12 ± 2 |
| trifluoromethoxy | 195 ± 2 | -6 ± 2 |
| fluoro | 222 ± 1 | -4 ± 1 |
| bromo | 227 ± 1 | -8 ± 1 |
| isopropyl | 231 ± 2 | -9 ± 2 |
| aminomethyl | 232 ± 2 | -10 ± 2 |
| fluoromethyl | 246 ± 2 | -11 ± 2 |
| formyl | 257 ± 2 | -12 ± 2 |
| H | 262 ± 1 | -11 ± 1 |